Calculated relative energies of isomers, eV (gas phase, electronic energies; best shapes found; machine-learned potential)

| isomer | energy |
|---|---|
| CC1=CC/C(=C/S)C1 | 0.00 |
| CC1CCC(=C=S)C1 | 0.17 ± 0.03 |
| C=C(C=S)C/C=C\C | 0.72 ± 0.02 |
| C[C@H]1CC(=C=S)[C@H]1C | 1.05 ± 0.03 |
| C[C@H]1C[C@@]2(C=S)C[C@@H]12 | 1.14 ± 0.02 |

| isomer | energy |
|---|---|
| CC#CN=C=N | 0.00 |
| C=C=C=C=NN | 1.64 ± 0.02 |
| CC#CC1=NN1 | 1.88 ± 0.02 |
| C=C=C=C1NN1 | 2.40 ± 0.02 |

| isomer | energy |
|---|---|
| CC1C=CCC(=N)C1 | 0.00 |
| CC1C=CCC(N)=C1 | 0.06 ± 0.02 |
| C[C@H]1[C@@H]2CCC(=N)[C@H]12 | 0.36 ± 0.02 |
| C[C@H]1[C@H]2CCC(=N)[C@@H]12 | 0.48 ± 0.02 |

| isomer | energy |
|---|---|
| NC1=C(N)C(O)CCC1 | 0.00 |
| N[C@H]1CCC[C@@H]2O[C@]12N | 0.63 ± 0.03 |
| NC1=C([NH3+])[C-](O)CCC1 | 2.89 ± 0.03 |

| isomer | energy |
|---|---|
| C#C/C(O)=C/C(=C/CC)CN | 0.00 |
| C#CC(=O)C/C(=C/CC)CN | 0.06 ± 0.03 |
| C#CC(=O)C(CC)C(=C)CN | 0.06 ± 0.03 |
| C#C/C(O)=C\C(=C/CC)CN | 0.33 ± 0.03 |
| C#C[C@]1(O)C=C(CN)[C@H]1CC | 0.76 ± 0.03 |
| C=C1O[C@]12C=C(CN)[C@H]2CC | 0.83 ± 0.03 |
| C#C[C@]1(O)C[C@@]2(CN2)[C@H]1CC | 1.06 ± 0.03 |

| isomer | energy |
|---|---|
| CC(=O)C1(N)COCO1 | 0.00 |
| CC(=O)C(=N)COCO | 0.26 ± 0.03 |
| CC(=O)C(=O)COCN | 0.26 ± 0.03 |

| isomer | energy |
|---|---|
| NC/C=N\C=O | 0.00 |
| N=C/C=N\CO | 0.53 ± 0.02 |
| C1=NCONC1 | 1.52 ± 0.02 |
| C=NCCN=O | 2.35 ± 0.02 |

| isomer | energy |
|---|---|
| CN(C(=O)F)C(O)Cl | 0.00 |
| CO/C(F)=N/C(O)Cl | 1.01 ± 0.02 |
| CN1[C@H](Cl)O[C@]1(O)F | 1.10 ± 0.02 |

| isomer | energy |
|---|---|
| CC[C@H]1C=NS[C@@H](C)O1 | 0.00 |
| C=COC(/C=N/S)CC | 0.95 ± 0.09 |
| C=COC(CC)CN=S | 1.68 ± 0.09 |

| isomer | energy |
|---|---|
| C=C1CCC1C=C=O | 0.00 |
| C[C@]12CC[C@H]1C2=C=O | 0.61 ± 0.02 |
| C#CCCC=C=CO | 1.33 ± 0.01 |
| C=C1CCC1C#CO | 1.39 ± 0.01 |